Calculated reaction path (electronic energies, gas phase; from a machine-learned potential, ±0.5 kcal/mol)

SCOC1CCNO1 → C=S.OC1CCNO1

17
reactant, positions in Å
S -1.946 -1.569 2.238
C -1.507 0.063 1.578
O -0.199 0.150 1.066
C -0.033 -0.523 -0.165
C 1.417 -0.348 -0.591
C 1.306 0.733 -1.681
N -0.063 1.249 -1.590
O -0.805 0.086 -1.178
H -1.107 -1.521 3.278
H -1.581 0.803 2.367
H -2.247 0.275 0.805
H -0.386 -1.549 -0.084
H 1.825 -1.277 -0.982
H 2.014 -0.031 0.259
H 1.440 0.308 -2.672
H 2.007 1.554 -1.549
H -0.106 1.862 -0.777

17
transition state, 44.0 kcal/mol above the reactant
S -1.794 -1.466 2.593
C -1.970 -0.092 1.484
O -0.478 0.066 1.090
C -0.187 -0.478 -0.239
C 1.323 -0.502 -0.412
C 1.543 0.673 -1.379
N 0.287 1.425 -1.379
O -0.699 0.387 -1.190
H -0.327 -0.737 1.860
H -2.227 0.863 1.930
H -2.511 -0.256 0.556
H -0.709 -1.431 -0.316
H 1.646 -1.450 -0.831
H 1.819 -0.359 0.545
H 1.725 0.318 -2.390
H 2.354 1.334 -1.082
H 0.236 1.967 -0.518

17
product, 12.8 kcal/mol relative to the reactant
S -2.401 -0.580 2.544
C -3.030 0.545 1.575
O 0.717 0.022 1.379
C 0.371 -0.666 0.210
C 1.629 -0.811 -0.637
C 1.439 0.289 -1.696
N 0.279 1.072 -1.259
O -0.530 0.094 -0.584
H -0.056 0.005 1.953
H -4.076 0.808 1.667
H -2.447 1.043 0.811
H -0.152 -1.593 0.442
H 1.671 -1.794 -1.101
H 2.509 -0.675 -0.013
H 1.215 -0.139 -2.669
H 2.290 0.957 -1.795
H 0.599 1.686 -0.506

Bond lengths, start to saddle to product (Å; atoms in order): S1-H9 1.34, 1.79, 2.49; C2-O3 1.41, 1.55, 3.79; O3-H9 2.92, 1.12, 0.96


C=C=C1C(=C)CCC1C → C#CC1=C(C)CCC1C ([1,5] hydrogen shift)

21
reactant, positions in Å
C 1.498 2.151 1.600
C 0.798 1.330 0.862
C 0.085 0.511 0.128
C -1.395 0.412 0.127
C -2.238 1.140 0.862
C -1.764 -0.695 -0.834
C -0.499 -1.552 -0.896
C 0.645 -0.533 -0.828
C 1.986 -1.108 -0.421
H 1.776 3.132 1.238
H 1.821 1.872 2.596
H -1.874 1.909 1.530
H -3.305 0.976 0.811
H -2.652 -1.239 -0.519
H -1.966 -0.267 -1.820
H -0.448 -2.199 -0.018
H -0.445 -2.180 -1.785
H 0.738 -0.062 -1.813
H 2.751 -0.334 -0.380
H 1.917 -1.567 0.567
H 2.310 -1.870 -1.130

21
transition state, 47.1 kcal/mol above the reactant
C 0.751 2.449 1.260
C 1.133 1.272 0.928
C 0.419 0.256 0.317
C -0.964 0.440 0.289
C -1.611 1.542 0.890
C -1.536 -0.427 -0.812
C -0.446 -1.483 -1.029
C 0.872 -0.776 -0.685
C 1.962 -1.705 -0.176
H -0.446 2.524 0.737
H 0.976 3.175 2.020
H -1.516 1.675 1.961
H -2.576 1.832 0.491
H -2.502 -0.856 -0.550
H -1.680 0.183 -1.710
H -0.596 -2.301 -0.321
H -0.452 -1.904 -2.033
H 1.246 -0.245 -1.570
H 2.860 -1.146 0.083
H 1.622 -2.233 0.715
H 2.225 -2.444 -0.933

21
product, -3.6 kcal/mol relative to the reactant
C 1.800 2.199 1.433
C 1.077 1.428 0.848
C 0.265 0.494 0.146
C -1.078 0.515 0.085
C -1.990 1.503 0.722
C -1.585 -0.586 -0.807
C -0.367 -1.506 -0.965
C 0.861 -0.621 -0.691
C 2.008 -1.363 -0.022
H -1.436 2.230 1.313
H 2.424 2.884 1.951
H -2.711 1.001 1.369
H -2.561 2.037 -0.039
H -2.451 -1.096 -0.384
H -1.906 -0.164 -1.765
H -0.405 -2.285 -0.202
H -0.321 -1.995 -1.937
H 1.228 -0.187 -1.628
H 2.849 -0.698 0.166
H 1.684 -1.778 0.932
H 2.354 -2.182 -0.653

Bond lengths, start to saddle to product (Å; atoms in order): C1-H10 1.08, 1.31, 3.24; C5-H10 4.50, 1.53, 1.09